[R]CF with borane: computed barriers against R (electronic energies, gas phase; relative to separate molecules; lowest routes found)

R = vinyl: B.C=CCF → BF.C=CC

barrier, eV
B.C=CCF → BF.C=CC: 0.55 ± 0.02
B.FCOc1ccccc1 → BF.COc1ccccc1: 0.98 ± 0.03
B.FCc1ccco1 → BF.Cc1ccco1: 1.04 ± 0.02
B.FCc1ccncc1 → BF.Cc1ccncc1: 1.49 ± 0.03
B.FC[SiH3] → BF.C[SiH3]: 1.53 ± 0.01
B.CS(=O)CF → BF.CS(C)=O: 1.67 ± 0.02